Calculated relative energies of isomers, kJ/mol (gas phase, no zero-point energy; best shapes found; from a machine-learned potential, ±3 kJ/mol)

CC1C[SiH2]OC#CSS1  0
CC(=S)C[SiH2]C(O)=C=S  46
CC(=S)[SiH2]CC(O)=C=S  77
C[C@]12C[Si@H]1[C@H](O)[C]SS2  157
CC1(SSC#CO)C[SiH2]1  194
CC1(S[S+]=C=C[O-])C[SiH2]1  214

---

CC1=CCC(C)(S)C1=O  0
C=C(C/C=C/C)C(O)=S  93
C/C=C/CC(=S)C(C)=O  99
C/C=C/CC1(C)SC1=O  105
C=CC(C)SC(C)=C=O  133